[3,3] sigmatropic shift, calculated (gas phase, no zero-point energy; machine-learned potential)

(reaction energy; kcal/mol)
- NC(C(=O)Br)N(S)/C=C/F → N/C=C(\Br)OC(F)/C=N\S: 9.3 ± 0.7
- C=COC/C=C/C(C)(C)C → C=CC(CC=O)C(C)(C)C: -13.9 ± 0.4
- C=COC(C=C)C(=C)C → C=C(C)/C=C/CCC=O: -21.8 ± 0.4
- C/C=N/CN1N=C1C(=O)O → C=NC(C)C1(C(=O)O)N=N1: -21.0 ± 0.7
- C=COC/C=C\C(C)C → C=CC(CC=O)C(C)C: -16.1 ± 0.4
- CCC#C[C@H](O)[C@H](C)N=C=N → C/C=N\C(=N)C(=C=CO)CC: 0.6 ± 0.8
- C=COC(C=C)C(N)=O → NC(=O)/C=C/CCC=O: -18.4 ± 0.6
- C=COC(O)/C=C\S → O=CCC(S)/C=C/O: -12.6 ± 0.6
- C=COC/C=C\C(=O)O → C=CC(CC=O)C(=O)O: -14.3 ± 0.4
- C=COC(/C=C/C)C(C)C → CC(C)/C=C/C(C)CC=O: -14.7 ± 0.4
- C=COC(F)/C=C\COC → COCC(/C=C/F)CC=O: -11.6 ± 0.7
- C#CC(/C=C/P(C)C)OC=C → C#C/C=C\C(CC=O)P(C)C: -22.2 ± 0.8
- C=COC(F)/C=C/COC → COCC(/C=C\F)CC=O: -11.2 ± 0.7
- C=C/C=C/C(O)OC=C → C=CC(/C=C\O)CC=O: -8.1 ± 0.4
- C=COC(F)/C=C/[SiH3] → O=CCC([SiH3])/C=C/F: -9.2 ± 0.6